Calculated barriers for different R in [R]C=NC with formic acid (addition) (gas phase, no zero-point energy; relative to separate molecules; lowest routes found; ±0.6 kcal/mol)

R = chloromethyl: C/N=C/CCl.O=CO → C=NC(CCl)OCO

| R | barrier (kcal/mol) | reaction energy (kcal/mol) |
|---|---|---|
| isopropyl | 49.5 | 10.2 |
| cyanomethyl | 50.2 | 8.6 |
| chloromethyl | 50.4 | 9.1 |
| trifluoromethoxy | 51.2 | 10.6 |
| dihydroxyboryl | 52.0 | 15.1 |
| acetyl | 53.1 | 11.7 |
| mercapto | 53.9 | 15.3 |